Loss of hydrogen bromide, calculated (gas phase, electronic energies; products apart; closed-shell steps only; machine-learned potential)

(barrier, reaction energy; kcal/mol)
C[C@]1(Br)C[C@@H](Cl)C1 | Br.CC1=CC(Cl)C1 | 54.1 ± 0.5 | 23.9 ± 0.5
O=C(F)C1=C(Br)CNCC1 | Br.O=C(F)C1=C=CNCC1 | 92.2 ± 0.7 | 48.0 ± 0.8
N#C/C=C/Br | Br.C#CC#N | 81.3 ± 0.4 | 32.9 ± 0.4
OC(Br)c1ccccc1 | Br.O=Cc1ccccc1 | 22.4 ± 0.6 | 8.5 ± 0.7
CC[C@@]1(C=O)C[C@@H]1[C@H](C)Br | Br.C=C[C@H]1C[C@]1(C=O)CC | 49.7 ± 0.7 | 23.2 ± 0.7
C=C(Cl)OC(C)Br | Br.C=COC(=C)Cl | 45.8 ± 0.5 | 23.9 ± 0.5
B[C@@H]1C[C@@H](Br)SC1=C | BCc1cccs1.Br | 41.6 ± 0.6 | -1.4 ± 0.6
B[C@@H]1C[C@@H](Br)SC1=C | BC1C=CSC1=C.Br | 41.9 ± 0.6 | 17.9 ± 0.6
CCC(Br)c1ccccc1 | Br.C/C=C\c1ccccc1 | 50.2 ± 0.7 | 20.0 ± 0.7
BrC1=C=COCC1 | Br.C1=C=COCC=1 | 58.7 ± 0.6 | 48.1 ± 0.6